Calculated relative energies of isomers, kcal/mol (gas phase, electronic energies; best shapes found; ±0.5 kcal/mol)

| isomer | energy |
|---|---|
| CC(C)(F)CBr | 0 |
| CC(C)(Br)CF | 3 |
| CC(C)C(F)Br | 5 |
| CC(CF)CBr | 6 |